Easiest computed reactions found for O=[N+]([O-])/C=C/[SiH3], by partner (electronic energies, gas phase; reactants and products apart; machine-learned potential, ±0.02 eV)

- dimethylborane → CB(C)O/[N+]([O-])=C\C[SiH3] (barrier 0.51 eV, reaction energy -2.25 eV)
- methanol → COC([SiH3])C[N+](=O)[O-] (barrier 1.88 eV, reaction energy -0.56 eV)
- phosphine → [SiH3]/C=C/N1O[PH3]O1 (barrier 1.26 eV, reaction energy -0.12 eV)
- silane → [O-][NH+](/C=C/[SiH3])O[SiH3] (barrier 2.04 eV, reaction energy -0.67 eV)
- nitric acid → O=[N+]([O-])[C@@H]1ON(O)O[C@H]1[SiH3] (barrier 1.37 eV, reaction energy -0.16 eV)
- hydrogen sulfide → [O-]/[N+](O)=C/C([SiH3])S (barrier 1.07 eV, reaction energy -0.28 eV)
- ethanol → CCO/C=C/[SiH3].O=NO (barrier 1.89 eV, reaction energy -0.26 eV)